[R]C=N with acetic acid (addition): calculated barriers against R (gas phase, no zero-point energy; relative to separate molecules; lowest routes found; from a machine-learned potential, ±0.6 kcal/mol)

R = carboxymethyl: CC(=O)O.N=CCC(=O)O → CC(=O)OC(N)CC(=O)O

barrier, reaction energy (kcal/mol)
R = carboxymethyl, 9.9, -16.5
R = carbamoyl, 12.7, -10.8
R = 2-hydroxyethyl, 12.5, -12.3
R = methoxycarbonyl, 11.3, -15.0
R = phenoxy, 16.5, -12.1
R = trifluoromethyl, 13.0, -18.9
R = fluoro, 15.8, -14.8
R = mercapto, 10.9, -11.4
R = propynyl, 9.8, -12.7